Computed reactions, easiest found (gas phase, no zero-point energy; products apart; ±0.7 kcal/mol)

product, reaction energy, barrier (kcal/mol)

NC[C@H]1C(=S)[C@@H]2OC=C12
NCC1C(=S)C=C1C=O	-54.4	13.5
NC[C@]12S[C@H]1[C@@H]1OC=C12	0.6	50.0
COCC1(O)CCCCO1
COCC(=O)CCCCO	10.8	46.6
CO/C=C1\CCCCO1.O	22.4	67.1
CCCCOC(=O)COC	-1.1	83.0
C=CCCC(O)(O)COC	15.2	84.3
COCC(O)CCCC=O	11.6	94.7
CCCCO/C(O)=C/OC	25.9	111.7
C#CC1(S)CCCOP1C
C#CC1([S-])CCC[O+]=[PH]1C	19.0	34.8
C=C=C(S)CCCOP=C	20.7	49.3
C=C1SC12CCCOP2C	-11.8	63.2
C#CC(S)(CC=C)P(C)O	10.7	75.3
C#CC(=S)P(C)OCCC	15.6	88.6
C[C@H](C#N)N(C)[C@H]1CCO1
C=CN(C)C(C)C#N.C=O	11.6	44.2
C=C.CC(C#N)N(C)C=O	-9.1	48.6
C1=COC1.CNC(C)C#N	29.1	70.1
C/N=C/CCOC(C)C#N	-9.2	88.6
CC(C#N)N(C)/C=C\CO	-4.4	92.7